Retro-[2+2] cycloaddition, calculated (gas phase, no zero-point energy; products apart; closed-shell steps only; from a machine-learned potential)

(reaction energy, barrier; kJ/mol)
NC/C(=N/O)C1CCC1 | C=C.C=C/C(CN)=N\O | 88 ± 3 | 234 ± 9
CC1([SiH3])NC(=O)O1 | CC(=O)[SiH3].N=C=O | 35 ± 2 | 163 ± 2
CCC[C@@H]1CN(C)[C@]1(C)Cl | C=NC.CCC/C=C(/C)Cl | 85 ± 3 | 275 ± 9
CS[C@@H]1[OH+][BH2-][C@]1(C)O | BO.CS/C=C(/C)O | -111 ± 2 | 52 ± 2
O=C1N=CC1=S | C#N.O=C=C=S | 123 ± 9 | 177 ± 9
C=C(P)C1(C)C[BH2-][OH+]1 | BO.C=C(C)C(=C)P | -76 ± 2 | 66 ± 2
CO/C=C1/OC(=O)S1 | COC=C=S.O=C=O | -20 ± 2 | 159 ± 3
CCN(O)C1(F)OCS1 | C=O.CCN(O)C(F)=S | 33 ± 3 | 140 ± 3
CCN(O)C1(F)OCS1 | C=S.CCN(O)C(=O)F | -17 ± 3 | 67 ± 3
CCC1(CCl)CNN1C | C=N.CC/C(CCl)=N/C | -24 ± 3 | 279 ± 9
CC1(C)SC(=N)C1(C)O | CC(C)=C(C)O.N=C=S | 56 ± 3 | 187 ± 3
CCC=C1CP(C)C1 | C=C=CCC.C=PC | 185 ± 2 | 271 ± 2